Hydrogen shift, carried by another molecule: 8 computed examples (gas phase, electronic energies; relative to separate molecules; closed-shell steps only; machine-learned potential, ±0.6 kcal/mol)

(barrier; kcal/mol)
- C#[N+][O-].ClC1CS1 → ClC1CS1.[C-]#[N+]O: 49
- C#[N+][O-].c1coc(C2CS2)c1 → [C-]#[N+]O.c1coc(C2CS2)c1: 56
- C1O[C@@H]1[C@@H]1CS1.C=CO → C1O[C@@H]1[C@@H]1CS1.CC=O: 42
- C#[N+][O-].C=CC1CS1 → C=CC1CS1.[C-]#[N+]O: 56
- C#[N+][O-].FC(F)C1CS1 → FC(F)C1CS1.[C-]#[N+]O: 44
- C=C(N)N(C)O.[SiH3]C1C=CC1 → CC(=N)N(C)O.[SiH3]C1C=CC1: 71
- C#[N+][O-].CC(=O)C1CS1 → CC(=O)C1CS1.[C-]#[N+]O: 39
- C/C(O)=C(/O)F.NC1COOC1 → CC(O)C(=O)F.NC1COOC1: 12